Loss of propene, calculated (gas phase, electronic energies; products apart, ions in contact; closed-shell steps only; machine-learned potential)

(barrier, reaction energy; kcal/mol)
C=CCC(C)(/C=N/C)CF → C=C(/C=N/C)CF.C=CC: 58.5 ± 0.7, +20.9 ± 0.7
CCCC(=O)OCCl → C=CC.O[C]OCCl: 92.0 ± 0.6, +75.0 ± 0.6
C=CCC[SiH](C)/C=C/N → C=CC.C=[Si](C)/C=C/N: 66.5 ± 0.6, +38.0 ± 0.6
CC(C)C(C)C(=O)[O-] → C/C=C(\[O-])O.C=CC: 59.6 ± 0.3, +47.3 ± 0.3
CC(C)N=C=N → C=CC.N=C=N: 70.7 ± 0.5, +20.5 ± 0.4
CCCC(C)(CC)N(C)C → C=CC.CC[C-](C)[NH+](C)C: 84.3 ± 0.7, +83.2 ± 0.7